[1,3] hydrogen shift, calculated (electronic energies, gas phase; closed-shell steps only)

barrier in kJ/mol
CONC(N)=S → CO/N=C(/[NH3+])[S-]: 203 ± 2
C=C(C)NC(=S)NC1CC1 → CC(C)=NC(=S)NC1CC1: 269 ± 3
NC(=S)NCCO → [NH3+]/C([S-])=N/CCO: 194 ± 2
CS(=O)NC(=S)NCCl → CS(=O)/N=C(/S)NCCl: 131 ± 3
FC(F)NC(=S)NCCl → FC(F)/N=C(/S)NCCl: 157 ± 3
S=C(NBr)Nc1ccc(Cl)cc1 → [S-]/C(=N\c1ccc(Cl)cc1)[NH2+]Br: 175 ± 4
COCNC(=S)Nc1ccc(C(F)(F)F)cc1 → COC/N=C(\[S-])[NH2+]c1ccc(C(F)(F)F)cc1: 212 ± 5
C=C(C)NC(=S)NS(C)(=O)=O → C=C(C)NC(=S)N=S(C)(=O)O: 187 ± 3
C=C[C@@H](C(=C)C(C)=S)[C@H](C)Cl → C=C[C@@H](C(=C)C(=C)S)[C@H](C)Cl: 252 ± 3
NC(=S)Nc1ccco1 → N=C(S)Nc1ccco1: 168 ± 3